Loss of hydrogen, calculated (gas phase, electronic energies; products apart; closed-shell steps only)

barrier, reaction energy in kcal/mol
BC(=C)N → NC1=CB1.[H][H]: 55.6 ± 0.3, +25.5 ± 0.3
CC(O)C(=N)S → CC(=O)C(=N)S.[H][H]: 94.0 ± 0.5, +22.0 ± 0.4
CB1CC=CCC1 → CB1C=CC=CC1.[H][H]: 53.8 ± 0.5, +24.5 ± 0.5
ClC1C=NCOC1 → ClC1=CN=COC1.[H][H]: 63.8 ± 0.5, +27.6 ± 0.5
CC(SP(C)F)/C(S)=C(/O)S → C/C(SP(C)F)=C(\S)C(O)=S.[H][H]: 55.8 ± 0.8, +25.7 ± 0.8
CO/C(C)=C(\N)Cl → C=C(OC)C(=N)Cl.[H][H]: 86.6 ± 0.5, +27.2 ± 0.5
C/C=C1\NCNS1 → C=CC1=NCNS1.[H][H]: 60.8 ± 0.5, +25.7 ± 0.5
CCSO → CC=S=O.[H][H]: 69.8 ± 0.3, +29.1 ± 0.3
CC(SP(C)F)/C(S)=C(/O)S → CC(SP(C)F)C(=S)C(=O)S.[H][H]: 63.6 ± 0.8, +22.0 ± 0.8
C/N=N/CCS → C=N/N=C/CS.[H][H]: 86.5 ± 0.4, +28.2 ± 0.4
CBO[C@@H]([SiH3])[Si@H](C)CO → CBO[C@H]1[SiH2]OC[Si@H]1C.[H][H]: 39.6 ± 0.6, -9.4 ± 0.6
C[C@@H](Cl)[C@@H](N)S → CC(Cl)C(N)=S.[H][H]: 78.4 ± 0.4, +16.8 ± 0.4